Computed reactant, transition state and product (gas phase, electronic energies; ±0.6 kcal/mol)

OC1=NC2=NCC1C2 → C=NC1=NC(O)=CC1 (ring opening)

14
reactant, positions in Å
O -1.0 2.3 -0.2
C -0.8 1.0 0.0
N -1.7 0.2 0.5
C -0.8 -1.0 0.5
N 0.0 -1.0 1.5
C 1.2 -0.4 0.8
C 0.5 0.3 -0.5
C -0.2 -1.0 -0.9
H -1.8 2.5 0.2
H 1.7 0.3 1.5
H 2.0 -1.1 0.4
H 1.1 0.8 -1.2
H 0.4 -1.9 -1.1
H -1.0 -0.9 -1.7

14
transition state, 21 kcal/mol above the reactant
O -1.0 2.4 -0.2
C -0.8 1.1 -0.2
N -1.6 0.3 0.5
C -0.8 -0.9 0.5
N -0.0 -1.0 1.5
C 1.2 -0.6 1.1
C 0.4 0.5 -0.7
C -0.1 -1.0 -0.9
H -1.8 2.6 0.4
H 1.8 -0.1 1.8
H 1.8 -1.2 0.4
H 1.0 1.0 -1.5
H 0.6 -1.7 -1.0
H -0.9 -1.0 -1.7

14
product, -58 kcal/mol relative to the reactant
O -1.4 2.7 -0.8
C -0.8 1.5 -0.7
N -0.9 0.9 0.6
C -0.3 -0.3 0.5
N -0.2 -1.2 1.6
C 1.0 -1.6 1.9
C -0.2 0.7 -1.6
C 0.2 -0.5 -0.9
H -1.8 2.9 0.1
H 1.1 -2.3 2.7
H 1.9 -1.2 1.4
H -0.1 0.9 -2.6
H 1.3 -0.7 -0.9
H -0.2 -1.5 -1.3

Changing bonds at start, saddle and product (Å; atoms numbered as listed): C6-C7 1.58, 2.26, 4.33


C=NC(C)(OC=O)SC → CS/C(C)=N/COC=O ([3,3] sigmatropic shift)

18
reactant, positions in Å
C -0.6 -0.8 -1.6
N -1.0 -0.7 -0.4
C -0.2 -0.1 0.6
C -0.4 -0.9 1.9
O 1.2 0.1 0.3
C 2.0 -1.0 0.1
O 1.7 -2.2 0.1
S -0.9 1.6 0.9
C -0.6 2.3 -0.7
H -1.2 -1.3 -2.4
H 0.4 -0.6 -1.9
H -1.4 -0.9 2.2
H 0.2 -0.4 2.7
H -0.1 -1.9 1.8
H 3.0 -0.6 -0.1
H 0.5 2.2 -1.0
H -0.8 3.4 -0.6
H -1.2 1.9 -1.5

18
transition state, 28 kcal/mol above the reactant
C -0.1 -0.9 -1.5
N -0.8 -0.5 -0.6
C -0.6 0.1 0.6
C -0.4 -0.7 1.8
O 1.9 -0.0 0.3
C 2.3 -1.2 0.2
O 1.6 -2.2 -0.3
S -1.1 1.8 0.9
C -1.3 2.3 -0.8
H -0.5 -1.6 -2.2
H 0.9 -0.5 -1.6
H -1.3 -0.9 2.3
H 0.3 -0.2 2.5
H 0.1 -1.6 1.5
H 3.3 -1.5 0.5
H -0.3 2.2 -1.4
H -1.5 3.4 -0.7
H -2.0 1.8 -1.3

18
product, -8 kcal/mol relative to the reactant
C 0.6 -1.0 -1.2
N -0.3 0.0 -0.7
C -0.6 0.1 0.5
C -0.3 -0.7 1.7
O 2.8 -0.0 -0.1
C 2.5 -1.1 0.1
O 1.4 -1.8 -0.3
S -1.8 1.4 0.9
C -1.9 2.3 -0.7
H 0.0 -1.7 -1.8
H 1.3 -0.5 -1.9
H -1.0 -0.5 2.5
H 0.7 -0.4 2.0
H -0.3 -1.7 1.5
H 3.1 -1.8 0.8
H -0.9 2.5 -1.1
H -2.5 3.2 -0.5
H -2.4 1.6 -1.4

Bond lengths, start to saddle to product (Å; atoms in order): C3-O5 1.46, 2.56, 3.54; C1-O7 3.12, 2.38, 1.45